Computed reactions and their energies (electronic energies, gas phase; ±0.6 kcal/mol)

{"reactant": "NC1=NC[C@@H](O)[C@H](S)C1", "reactions_kcal_mol": [{"product": "N[C@@]12C[C@@H](S1)[C@H](O)CN2", "reaction_energy": 15.9}, {"product": "N=C1C[C@@H](S)[C@H](O)CN1", "reaction_energy": 2.0, "type": "[1,3] hydrogen shift"}, {"product": "NC1=C[C@@H](S)[C@H](O)CN1", "reaction_energy": 7.0}, {"product": "C/N=C(/N)CC(S)C=O", "reaction_energy": 17.4}, {"product": "N/C(CCS)=N/CC=O", "reaction_energy": 16.1}, {"product": "C[C@@H](S)[C@H](O)CN=C=N", "reaction_energy": 19.4}]}